Isomers, calculated energies in kcal/mol (gas phase, electronic energies; best shapes found; ±0.7 kcal/mol)

NCCCC1(CS)CC=NC1 < C[C@H]1NC/C(=C\S)[C@H]1CCN < NCC/C=C1/CNCCSC1 < C/C=N/C/C(=C/CCN)CS < C=CNCC1(CCCN)CS1 < C=CNC/C(=C/CCN)CS
0, 5, 8, 14, 16, 19

C=C(OC)C(=N)[SiH3] < COC(=C=N)C[SiH3] < COC1(C[SiH3])C=N1
0, 14, 22

COS(=O)(=O)OCC(C)=O < COS(=O)(=O)O/C=C(/C)O < COS(=O)(=O)O/C=C(\C)O < C=C1COS(=O)(O)(OC)O1 < CC(=O)COS1(=O)(O)CO1
0, 8, 12, 52, 62

CC(C)(S)C(=O)O < COC(=O)C(C)S < CO/C(O)=C(\C)S
0, 12, 34